Calculated reaction energies (electronic energies, gas phase; reactants and products apart; closed-shell steps only)

Start: C=CC(=C)C.C=CCCCl

| product | reaction energy (kJ/mol) |
|---|---|
| CC1=CCC(CCCl)CC1 | -187 ± 3 |
| CC1=CCCC(CCCl)C1 | -187 ± 3 |
| C=CC(C)(C)C/C=C/CCl | -89 ± 3 |
| C=CC(CCl)CC=C(C)C | -93 ± 3 |
| C[C@@]12CC[C@H](CCCl)[C@@H]1C2 | -144 ± 3 |


Start: NCCl.[SiH4]

| product | reaction energy (kJ/mol) |
|---|---|
| CN.[SiH3]Cl | -126 ± 1 |


Start: C#[N+][O-].OCCCCl

| product | reaction energy (kJ/mol) |
|---|---|
| O/N=C\OCCCCl | -114 ± 2 |
| OCCCO/N=C\Cl | -96 ± 2 |


Start: CC[C@@H]1COC(=O)[C@@]1(C)Cl

| product | reaction energy (kJ/mol) |
|---|---|
| CCC1=C(C)C(=O)OC1.Cl | 34 ± 3 |
| CC[C@H](C=O)[C@](C)(Cl)C=O | 97 ± 3 |
| C=C(CC)C(C)(Cl)C(=O)O | 44 ± 3 |


Start: CC([NH3+])c1cccs1

| product | reaction energy (kJ/mol) |
|---|---|
| CC(N)c1ccc[sH+]1 | 152 ± 2 |
| C[C@@H](N)[C@@H]1C=CC=[S+]1 | 92 ± 2 |
| C[C@@H](N)[C@H]1C=CC=[S+]1 | 92 ± 2 |
| CC(N)C1=[S+]CC=C1 | 74 ± 2 |
| [NH3+][C@@H]1C[C@@]12C=CCS2 | 125 ± 3 |


Start: CC1=C(O)C1Br

| product | reaction energy (kJ/mol) |
|---|---|
| Br.CC1=CC1=O | 25 ± 2 |
| Br.C=C1C=C1O | 124 ± 2 |
| CC(=C=O)CBr | -136 ± 2 |
| C[C@@H]1C(=O)[C@H]1Br | -39 ± 2 |


Start: C=C(C)/C(=N\CC)OCC

| product | reaction energy (kJ/mol) |
|---|---|
| C/C=N/C(OCC)=C(C)C | 12 ± 3 |
| C/C=N\C(OCC)=C(C)C | 31 ± 3 |
| C/C=N\[C@@]1(OCC)C[C@@H]1C | 79 ± 3 |
| C/C=N/[C@@]1(OCC)C[C@@H]1C | 59 ± 3 |
| CC=O.CCN=C=C(C)C | 97 ± 3 |
| C=N/C(OCC)=C(/C)CC | 37 ± 3 |
| C.C=C=C(/N=C\C)OCC | 190 ± 3 |


Start: CBC.CCCCl

| product | reaction energy (kJ/mol) |
|---|---|
| CCC(Cl)B(C)C.[H][H] | 8 ± 2 |
| CB(C)CCCCl.[H][H] | 17 ± 2 |
| C.CBC(C)CCl | -1 ± 2 |
| C.CBC(Cl)CC | -12 ± 2 |
| C.CBCCCCl | -2 ± 2 |
| CB(C)Cl.CCC | -162 ± 2 |


Start: CON1CC1N.O=C=C1CNC1

| product | reaction energy (kJ/mol) |
|---|---|
| CON1CC1NC(O)=C1CNC1 | -77 ± 4 |


Start: CCNNC.NSNC1=CC1

| product | reaction energy (kJ/mol) |
|---|---|
| CCNC1=C(NSN)C1.CN | -97 ± 3 |


Start: BC.CCl

| product | reaction energy (kJ/mol) |
|---|---|
| CBCCl.[H][H] | 7 ± 1 |
| CBC.Cl | -78 ± 1 |
| C.CBCl | -181 ± 1 |
| BCC.Cl | -17 ± 1 |


Start: CC#C/C(C)=N/OCC

| product | reaction energy (kJ/mol) |
|---|---|
| C=C=C=C(C)NOCC | 97 ± 3 |